Calculated barriers (gas phase, no zero-point energy; relative to separate molecules; closed-shell steps only)

C=C/C(C)=C\[C@@H](C=S)[C@@H](C)N
- C/C=C(C)\C=C(/C=S)C(C)N: Ea = 38 ± 1 kcal/mol  ([1,5] hydrogen shift)
- CC1=CC[C@@H]1[C@@H](C=S)[C@@H](C)N: Ea = 49 ± 1 kcal/mol  (ring closure (ring of 4))
- CC1=CCSCC(C(C)N)=C1: Ea = 49 ± 1 kcal/mol
- C=C[C@@H](C)[C@@H]1N[C@H](C)[C@@H]1C=S: Ea = 79 ± 1 kcal/mol


NC/C(C=O)=C(/N)C#CCl
- N=C(C#CCl)/C(=C\O)CN: Ea = 9 ± 1 kcal/mol  ([1,5] hydrogen shift)


CONCF.O=C(Cl)/N=C\Cl
- O/C(Cl)=N\C(Cl)CONCF: Ea = 58 ± 1 kcal/mol  (addition)
- CON[C@@H](F)[C@@H](Cl)/N=C(\O)Cl: Ea = 59 ± 1 kcal/mol  (addition)


CC(C)C#CO/C=N\O
- C#[N+][O-].CC(C)C=C=O: Ea = 43 ± 1 kcal/mol


CP1N=CCO1
- C/P=N\CC=O: Ea = 56 ± 1 kcal/mol
- C.c1copn1: Ea = 59 ± 1 kcal/mol  (loss of methane)
- C=P/N=C\CO: Ea = 60 ± 1 kcal/mol
- C=P1=NCCO1: Ea = 75 ± 1 kcal/mol  ([1,4] hydrogen shift)
- C=C/N=[P+](/C)[O-]: Ea = 94 ± 2 kcal/mol  (ring opening)


[BH3-]/[O+]=C\C=C\c1ccccc1
- BO/C=C\Cc1ccccc1: Ea = 14 ± 1 kcal/mol  ([1,5] hydrogen shift)


NCN1OCC1Br
- Br.NCN1C=CO1: Ea = 32 ± 1 kcal/mol  (loss of hydrogen bromide)
- N/C=N/C(Br)CO: Ea = 39 ± 2 kcal/mol
- NN1COCC1Br: Ea = 56 ± 1 kcal/mol
- NCN1[OH+]C[C-]1Br: Ea = 86 ± 1 kcal/mol  (hydrogen shift)


PCC1N=NO1.SC1=CC1Br
- PC[C@@H]1[N-]N([C@@H]2C(=[SH+])[C@H]2Br)O1: Ea = 32 ± 2 kcal/mol  (addition)


C=C1C(=O)C(C)=N[C@@H](C)[C@H]1O
- C=C1C(=O)[C@]2(C)N[C@@H](C)[C@H]1O2: Ea = 62 ± 1 kcal/mol
- C=C(C=O)C(=O)/C(C)=N\CC: Ea = 93 ± 1 kcal/mol
- CC1=N[C@H]2CCC(=C1O)[C@@H]2O: Ea = 96 ± 1 kcal/mol


CC(S)CCF
- C=CC(C)S.F: Ea = 64 ± 1 kcal/mol  (loss of hydrogen fluoride)
- C=CCCF.S: Ea = 70 ± 1 kcal/mol  (loss of hydrogen sulfide)
- CC=S.CCF: Ea = 82 ± 1 kcal/mol
- C=C.C[C]S.F: Ea = 90 ± 1 kcal/mol
- CCC(S)CF: Ea = 90 ± 1 kcal/mol
- FCCCCS: Ea = 94 ± 1 kcal/mol
- CC(CF)CS: Ea = 97 ± 1 kcal/mol


CC#CSCC.CC(N)C1=NN1
- CCS/C=C(\C)N1N=C1C(C)N: Ea = 22 ± 1 kcal/mol  (addition)
- CCS[C][C@@H](C)N[C@@H](C)C1=NN1: Ea = 62 ± 2 kcal/mol  (addition)


CCC/N=N/SS
- CCCNN=S=S: Ea = 3 ± 1 kcal/mol  ([1,4] hydrogen shift)
- CCC/N=[NH+]/S[S-]: Ea = 32 ± 1 kcal/mol  ([1,3] hydrogen shift)
- CCCN(S)N=S: Ea = 36 ± 1 kcal/mol  ([1,3] shift of a group)
- C=C.C=NNSS: Ea = 57 ± 1 kcal/mol  (loss of ethylene)
- CC/C=N/NSS: Ea = 64 ± 1 kcal/mol  ([1,3] hydrogen shift)